Lowest calculated barriers found (gas phase, electronic energies; reactants and products apart; closed-shell steps only)

From OCC1CCC=C(Cl)/C1=C\S

| product | barrier (eV) | reaction energy (eV) |
|---|---|---|
| OCC1CCCC(Cl)=C1C=S | 2.11 ± 0.03 | -0.14 ± 0.03 |
| C=O.SCC1=CCCC=C1Cl | 2.23 ± 0.03 | 0.90 ± 0.03 |
| Cl.OCC1CCC=C=C1C=S | 2.31 ± 0.03 | 2.42 ± 0.03 |
| S/C=C1/[C@H]2CCC[C@]1(Cl)OC2 | 2.82 ± 0.03 | -0.16 ± 0.03 |
| C=C1CCC=C(Cl)/C1=C\S.O | 3.23 ± 0.03 | 0.44 ± 0.03 |

From CCC[C@H](C)[C@H](CC)NN

| product | barrier (eV) | reaction energy (eV) |
|---|---|---|
| CC.CCCC(C)/C=N\N | 4.54 ± 0.03 | 0.44 ± 0.03 |

From NC(=O)CC(=O)OC(=O)Cc1ccncc1

| product | barrier (eV) | reaction energy (eV) |
|---|---|---|
| NC(=O)/C=C(\O)OC(=O)Cc1ccncc1 | 2.97 ± 0.05 | 0.20 ± 0.05 |
| NC(=O)CC(=O)O/C(O)=C/c1ccncc1 | 3.16 ± 0.05 | 0.51 ± 0.05 |

From C=C[CH+]CCO

| product | barrier (eV) | reaction energy (eV) |
|---|---|---|
| C=CCCC=[OH+] | 0.68 ± 0.01 | -0.37 ± 0.01 |
| C=C/C=C/C[OH2+] | 1.03 ± 0.01 | -0.10 ± 0.01 |
| C=CC(C)C=[OH+] | 1.09 ± 0.01 | -0.56 ± 0.01 |
| [CH2+]/C=C\CCO | 1.18 ± 0.01 | 0.06 ± 0.01 |
| C=CC1C[OH+]C1 | 1.47 ± 0.01 | 0.30 ± 0.01 |
| C=C=CC[OH+]C | 1.83 ± 0.02 | 0.74 ± 0.01 |

From C=C(C)CC(=O)OC(C)=O

| product | barrier (eV) | reaction energy (eV) |
|---|---|---|
| C=C(C)C=C=O.CC(=O)O | 1.58 ± 0.02 | 0.93 ± 0.02 |
| C=C(C)CC(=O)O.C=C=O | 1.70 ± 0.02 | 1.11 ± 0.02 |
| CC1=CC(=O)OC(C)OC1 | 2.72 ± 0.02 | 0.40 ± 0.02 |
| C=C1COC(C)OC(=O)C1 | 2.79 ± 0.02 | 0.54 ± 0.02 |
| C=C1OCC(C)CC(=O)O1 | 2.82 ± 0.02 | 0.64 ± 0.02 |
| C=C(C)/C=C(/O)OC(C)=O | 3.09 ± 0.02 | 0.65 ± 0.02 |
| C=C(C)CC(=O)OC(=C)O | 3.26 ± 0.02 | 0.77 ± 0.02 |
| C#CC.C=C(O)OC(C)=O | 3.36 ± 0.02 | 2.27 ± 0.02 |

From C=CC1(Cl)C(=O)CC1=O

| product | barrier (eV) | reaction energy (eV) |
|---|---|---|
| C#C.O=C1CC(O)=C1Cl | 3.05 ± 0.03 | 1.76 ± 0.03 |
| C=CC(Cl)C(=O)C=C=O | 3.28 ± 0.03 | -0.37 ± 0.03 |

From CC(=O)NCC(=O)OC(=O)COC(F)(F)F

| product | barrier (eV) | reaction energy (eV) |
|---|---|---|
| C/C(O)=N\CC(=O)OC(=O)COC(F)(F)F | 2.14 ± 0.05 | 0.56 ± 0.05 |
| C.O=C=NCC(=O)OC(=O)COC(F)(F)F | 3.83 ± 0.05 | 0.81 ± 0.05 |

From C=C([C@H](C)S)[C@H](C)CC

| product | barrier (eV) | reaction energy (eV) |
|---|---|---|
| C/C=C(\CS)C(C)CC | 2.24 ± 0.03 | 0.01 ± 0.03 |
| C/C=C(/C)C(C)S.C=C | 2.53 ± 0.03 | 1.06 ± 0.03 |
| C=CC(=C)C(C)CC.S | 2.75 ± 0.09 | 0.82 ± 0.03 |
| C[C@H]1[C@@H](C)[C@]1(C)[C@H](C)S | 3.44 ± 0.09 | 0.22 ± 0.03 |

From CC(=O)OC(=O)Cc1cccs1

| product | barrier (eV) | reaction energy (eV) |
|---|---|---|
| C=C=O.O=C(O)Cc1cccs1 | 1.70 ± 0.04 | 1.14 ± 0.04 |
| CC(=O)OC(C=O)c1cccs1 | 2.85 ± 0.04 | 0.56 ± 0.04 |
| C=C1OC(=O)C[C@H]2SC=C[C@@H]2O1 | 3.02 ± 0.04 | 1.65 ± 0.04 |
| CC(=O)O/C(O)=C\c1cccs1 | 3.05 ± 0.04 | 0.56 ± 0.04 |
| C=C(O)OC(=O)Cc1cccs1 | 3.31 ± 0.04 | 0.92 ± 0.04 |
| COC(=O)Cc1cccs1.[C-]#[O+] | 4.15 ± 0.04 | 0.64 ± 0.04 |
| CC(=O)OC(=O)/C=C1/C=CCS1 | 4.30 ± 0.04 | 0.38 ± 0.04 |

From CN(O)C1=CCC1

| product | barrier (eV) | reaction energy (eV) |
|---|---|---|
| C=CC(=C)N(C)O | 1.61 ± 0.02 | -0.31 ± 0.02 |
| C/N=C1/CCC1O | 2.09 ± 0.09 | -1.65 ± 0.02 |

From CC(Br)=C=N.O=C1C=CO1

| product | barrier (eV) | reaction energy (eV) |
|---|---|---|
| C[C@](Br)(C#N)[C@@H]1CC(=O)O1 | 0.42 ± 0.03 | -2.93 ± 0.03 |
| CC(Br)=C=NC1CC(=O)O1 | 1.36 ± 0.03 | -1.68 ± 0.03 |

From CCC1(C)OPCS1

| product | barrier (eV) | reaction energy (eV) |
|---|---|---|
| C=C(CC)SCPO | 2.22 ± 0.02 | 0.63 ± 0.02 |
| CCC(C)[S+]1CP1[O-] | 2.55 ± 0.09 | 0.11 ± 0.02 |
| C/C=C(\C)SCPO | 2.64 ± 0.02 | 0.52 ± 0.03 |
| C=POC(C)(S)CC | 2.66 ± 0.02 | 0.77 ± 0.02 |
| C/C=C(\C)OPCS | 2.67 ± 0.03 | 0.97 ± 0.03 |
| CCC(C)(O)SC=P | 3.18 ± 0.02 | 1.19 ± 0.02 |